Isomers, calculated energies in kcal/mol (gas phase, no zero-point energy; best shapes found; from a machine-learned potential, ±0.6 kcal/mol)

COC(=O)C(C)=C(C)C  0
C=C(C)/C(C)=C(\O)OC  25
CC(C)=C(C)C1(O)CO1  31
C=C(C)[C@@]1(C)O[C@@H]1OC  38

---

C[C@@H]1C[SiH2][C@@H](C=O)N1  0
C[C@@H]1C[SiH2][C@H](C=O)N1  1
CC1C[SiH2]C(CO)=N1  2
CC1C[SiH2]/C(=C\O)N1  9
C=CC[SiH2]C(=N)CO  19
C=CC[SiH2]/C(N)=C\O  21
CC1[CH-][SiH2]/C(=C\O)[NH2+]1  64

---

CC1=C(C(C)(C)Cl)SC1  0
C=C(C)C(=S)C(C)(C)Cl  3
C/C(CCl)=C1\SC1(C)C  3
CC(C)(Cl)[C@@]12C[C@]1(C)S2  19

---

COP1(=O)OCC(C)(C)O1  0
COP1(=O)OCC(C)CO1  6
C=C(C)COP(=O)(O)OC  10
COP1(O)(O)C=C(C)CO1  32
C=C1COP(O)(O)(OC)C1  38
C=C(C)COP1(O)(O)CO1  59

---

CC[C@@H]1COC(=O)[C@H]1C  0
C=C(CC)C(C)C(=O)O  8
CCC1=C(C)C(O)OC1  23
C=C(CC)C(C)=C(O)O  30
C/C=C1\CC(O)(O)C1C  35
CC[C@@]12CO[C@]1(O)[C@@H]2C  58

---

COP(=O)(O)OCNC(C)=O  0
COP(=O)(O)OC/N=C(\C)O  14
C=C(O)NCOP(=O)(O)OC  27
CC(=O)NCOP1(O)(O)CO1  46